Calculated barriers (electronic energies, gas phase; closed-shell steps only; ±0.7 kcal/mol)

C[C@H](N)C(S)[C@H](C)N
  C/C=C(\S)C(C)N.N   barrier 67.9 kcal/mol
  C=C[C@H](S)[C@H](C)N.N   barrier 70.1 kcal/mol
  CC(N)C=S.CCN   barrier 71.2 kcal/mol
  C/C(N)=C/C(C)N.S   barrier 73.1 kcal/mol
  C[C@@H]([C@H](C)N)[C@H](N)S   barrier 74.2 kcal/mol
  C=C[C@@H](S)[C@H](C)N.N   barrier 75.5 kcal/mol
  CC(N)CS.CC=N   barrier 103.0 kcal/mol
  CC(=N)[C@@H](S)[C@H](C)N.[H][H]   barrier 106.4 kcal/mol

CO[C@](O)(S)[C@@H]1CCN1C
  COC(=O)C1CCN1C.S   barrier 36.9 kcal/mol
  COC(=S)C1CCN1C.O   barrier 38.3 kcal/mol
  CN1CCC1C(O)=S.CO   barrier 39.0 kcal/mol
  CN1CCC1C(=O)S.CO   barrier 43.1 kcal/mol
  CO/C(S)=C1/CCN1C.O   barrier 75.3 kcal/mol
  CN1CCC1.COC(O)=S   barrier 78.6 kcal/mol

C=CC(OCN)/C(F)=N/N
  C/C=C/C(F)=N/N.NC=O   barrier 44.3 kcal/mol
  C/C=C\C(F)=N\N.NC=O   barrier 46.5 kcal/mol
  C=CC(O)/C(F)=N/N.C=N   barrier 53.3 kcal/mol
  C[C@H]1NCO[C@@H]1/C(F)=N/N   barrier 57.6 kcal/mol
  C[C@H]1NCO[C@H]1/C(F)=N/N   barrier 62.1 kcal/mol
  N/N=C(\F)C1CCNCO1   barrier 63.0 kcal/mol